Calculated reactions, lowest barriers found (gas phase, electronic energies; products apart; closed-shell steps only; ±0.02 eV)

reaction, barrier, reaction energy (eV)
C/C=C/C(C)(F)CC -> C/C=C(C)\C=C\C.F | 2.46 | +0.54
C/C=C/C(C)(F)CC -> C=C(/C=C/C)CC.F | 2.52 | +0.60
C/C=C/C(C)(F)CC -> C=C.CC/C=C(/C)F | 2.74 | +1.23
C/C=C/C(C)(F)CC -> C=C.CC/C=C(\C)F | 2.80 | +1.28
C/C=C/C(C)(F)CC -> CC=C=C(C)CC.F | 2.99 | +1.17
C/C=C/C(C)(F)CC -> C[C@H]1CC[C@](C)(F)C1 | 4.40 | -0.69